Calculated relative energies of isomers, kcal/mol (gas phase, no zero-point energy; best shapes found; ±0.6 kcal/mol)

isomer,energy
C#CC(=O)CC(N)=O,0.0
C#CC(=O)/C=C/NO,59.5
C#CC(=O)CC1NO1,70.7